[1,2] shift of a group: 10 computed examples (gas phase, no zero-point energy; closed-shell steps only)

(reaction energy; kJ/mol)
CCB(OC)C(Cl)(C[SiH3])N=O → CCB(OC)/C(C[SiH3])=[N+](\[O-])Cl: 65 ± 3
CC1(CF)CCNO1 → CC1(CF)CC[NH+]1[O-]: 120 ± 2
O=NC1(CF)SC1=O → O=[N+]1SC([O-])=C1CF: -48 ± 3
PCOC1OCCCO1 → C=[PH2]OC1OCCCO1: 29 ± 3
O=[N+]([O-])c1c[nH]c2ccccc12 → O=NOc1c[nH]c2ccccc12: 24 ± 4
CC(C)(CPCO)CSN → C=[PH](O)CC(C)(C)CSN: -5 ± 3
CB[C@@H]1NCC[C@H]1Cl → C[BH-]1C=[NH+]CCC1Cl: -18 ± 2
CCOC(O)(C#CF)CO → CCO/C([C]F)=C(/O)CO: 55 ± 3
[O-]C(O)c1ccco1 → O=CC1(O)C=C[CH-]O1: 104 ± 1
O=C(C1CC1)[N+](=O)[O-] → O=NOC(=O)C1CC1: -51 ± 2